Computed activation energies (gas phase, no zero-point energy; relative to separate molecules; closed-shell steps only; machine-learned potential, ±0.9 kcal/mol)

Reactant: C=CCCOC.NO/C(F)=N\O
Product: COCCC(C)O/N=C(/F)ON
Barrier: 47.9 kcal/mol

Reactant: C=CCCOC.NO/C(F)=N\O
Product: COCCCCNO/C(F)=N\O
Barrier: 79.4 kcal/mol